Lowest calculated barriers found (gas phase, no zero-point energy; products apart; closed-shell steps only; machine-learned potential)

**CO/C(S)=N/C1=NOC1C**

| product | barrier (eV) | reaction energy (eV) |
|---|---|---|
| COC(=S)/N=C1\NOC1C | 0.40 ± 0.03 | 0.00 ± 0.03 |
| C=CC(/N=C(\S)OC)=N\O | 2.78 ± 0.03 | -0.31 ± 0.03 |

---

**C[C@@]1(C#N)O[C@@H]1O**

| product | barrier (eV) | reaction energy (eV) |
|---|---|---|
| CC(O)(C#N)C=O | 1.80 ± 0.02 | -0.60 ± 0.02 |
| CC(C#N)C(=O)O | 2.55 ± 0.09 | -1.64 ± 0.02 |

---

**COC1=C(C)PC1**

| product | barrier (eV) | reaction energy (eV) |
|---|---|---|
| C=C(OC)C(C)=P | 1.23 ± 0.02 | 0.20 ± 0.02 |
| CO[C@@]12CP1[C@H]2C | 2.21 ± 0.02 | 0.38 ± 0.02 |
| COC1=CPC1C | 2.31 ± 0.02 | -0.02 ± 0.02 |
| CC1(C)PCC1=O | 2.61 ± 0.09 | -1.02 ± 0.02 |
| COC1CP=C1C | 3.84 ± 0.09 | 0.10 ± 0.02 |

---

**O=C1C2OC(O)=NN12**

| product | barrier (eV) | reaction energy (eV) |
|---|---|---|
| Oc1nnco1.[C-]#[O+] | 0.84 ± 0.02 | -1.93 ± 0.03 |
| O=C=C/N=N\C(=O)O | 1.06 ± 0.03 | -1.00 ± 0.02 |
| O=C1NN2C(=O)C2O1 | 2.06 ± 0.02 | -0.56 ± 0.03 |

---

**C=CCCC(=N)N**

| product | barrier (eV) | reaction energy (eV) |
|---|---|---|
| C=CCNC(=C)N | 1.92 ± 0.02 | 0.60 ± 0.02 |
| NC1(N)CC=CC1 | 2.19 ± 0.02 | -0.16 ± 0.02 |
| CC1CCC(=N)N1 | 2.26 ± 0.02 | -0.71 ± 0.02 |
| CC1CCC(N)=N1 | 2.44 ± 0.02 | -0.78 ± 0.02 |
| N=C1CCCCN1 | 2.58 ± 0.02 | -0.66 ± 0.02 |
| C=CCCC#N.N | 2.87 ± 0.02 | 0.35 ± 0.02 |
| NC1(N)C=CCC1 | 3.00 ± 0.02 | -0.16 ± 0.02 |
| C=CCC=C(N)N | 3.54 ± 0.02 | 0.36 ± 0.02 |
| NC1CC=CCN1 | 3.71 ± 0.09 | 0.02 ± 0.02 |
| C=CCC.N=C=N | 4.18 ± 0.02 | 0.93 ± 0.02 |

---

**CC[C@@](C)(CSC)[C@H](C)F**

| product | barrier (eV) | reaction energy (eV) |
|---|---|---|
| C=CC(C)(CC)CSC.F | 2.64 ± 0.03 | 0.73 ± 0.03 |
| C=S.CCC(C)(C)C(C)F | 3.38 ± 0.09 | 1.08 ± 0.03 |
| CCC(CC)(SC)C(C)F | 4.14 ± 0.03 | 0.04 ± 0.03 |